Easiest reactions found, calculated (electronic energies, gas phase; reactants and products apart; closed-shell steps only)

CCNSC1C=NC1
- C=N/C=C/SNCC: activation energy 124 ± 3 kJ/mol, reaction energy -21 ± 2 kJ/mol  (ring opening)
- C#N.C=CSNCC: activation energy 292 ± 2 kJ/mol, reaction energy -4 ± 2 kJ/mol  (retro-[2+2] cycloaddition)


N=CC(=S)Cl.P[C@@H]1C2=C[C@@H]21
- N=C[C@H](Cl)SP[C@@H]1C2=C[C@@H]21: activation energy 115 ± 3 kJ/mol, reaction energy -125 ± 3 kJ/mol  (addition)


CNC(C)COC=O
- C[C@@H]1CO[C@@H](O)N1C: activation energy 165 ± 2 kJ/mol, reaction energy 15 ± 2 kJ/mol
- CC(CO)N(C)C=O: activation energy 207 ± 2 kJ/mol, reaction energy -17 ± 2 kJ/mol
- C[NH2+]C(C)[CH-]OC=O: activation energy 289 ± 2 kJ/mol, reaction energy 225 ± 2 kJ/mol  ([1,3] hydrogen shift)
- CC/C=N/C.O=CO: activation energy 292 ± 2 kJ/mol, reaction energy 33 ± 2 kJ/mol  (loss of formic acid)
- CNC(C)CO.[C-]#[O+]: activation energy 316 ± 2 kJ/mol, reaction energy 46 ± 2 kJ/mol  (loss of carbon monoxide)


C=C(C#N)CN.O=C(O)C1=CN1
- C[C@@](C#N)(CN)[C@@]1(C(=O)O)C=N1: activation energy 42 ± 4 kJ/mol, reaction energy -261 ± 4 kJ/mol  (addition)
- C[C@@](C#N)(CN)[C@H]1N=C1C(=O)O: activation energy 54 ± 4 kJ/mol, reaction energy -243 ± 4 kJ/mol  (addition)
- CC(C#N)(CN)OC(=O)C1=CN1: activation energy 150 ± 4 kJ/mol, reaction energy -51 ± 4 kJ/mol  (addition)


C/C(C#N)=C\O.CSC(N)P
- CS[C@@H](N)P[C@@H](O)C(C)=C=N: activation energy 232 ± 3 kJ/mol, reaction energy 18 ± 3 kJ/mol  (addition)


C=NO/C=C(O)/C=N/C
- C=NC(O)(C=O)/C=N/C: activation energy 104 ± 9 kJ/mol, reaction energy -133 ± 3 kJ/mol  ([1,3] shift of a group)
- C/N=C/C1=CONCO1: activation energy 228 ± 3 kJ/mol, reaction energy 13 ± 3 kJ/mol
- C=N/C=C(/O)CON=C: activation energy 330 ± 3 kJ/mol, reaction energy 19 ± 3 kJ/mol  ([1,5] hydrogen shift)